Computed reactions, easiest found (gas phase, no zero-point energy; products apart; closed-shell steps only; machine-learned potential)

reaction, barrier, reaction energy (eV)
NC(=O)Cc1ccncc1 -> N=C(O)Cc1ccncc1 | 1.99 ± 0.03 | 0.47 ± 0.03
NC(=O)Cc1ccncc1 -> N/C(O)=C\c1ccncc1 | 2.65 ± 0.03 | 0.80 ± 0.03
NC(=O)Cc1ccncc1 -> Cc1ccncc1.N=C=O | 3.71 ± 0.03 | 0.65 ± 0.03
NC(=O)Cc1ccncc1 -> O=C1C[C@H]2C=CN=C[C@@H]2N1 | 4.36 ± 0.03 | 1.21 ± 0.03
NC(=O)Cc1ccncc1 -> N=C1CC2=CC=NCC2O1 | 4.73 ± 0.03 | 1.64 ± 0.03
CC#CCC(N)=O -> CC#CCC(=N)O | 2.03 ± 0.02 | 0.50 ± 0.02
CC#CCC(N)=O -> C=C=CC.N=C=O | 2.64 ± 0.02 | 0.86 ± 0.02
CC#CCC(N)=O -> CC#C/C=C(\N)O | 2.70 ± 0.02 | 0.77 ± 0.02
CC#CCC(N)=O -> CC1=CC1C(N)=O | 3.27 ± 0.02 | 0.76 ± 0.02
CC#CCC(N)=O -> CC#CC.N=C=O | 3.78 ± 0.02 | 0.68 ± 0.02
NC(=O)CCCO -> NC1(O)CCCO1 | 1.77 ± 0.02 | 0.40 ± 0.02
NC(=O)CCCO -> N=C(O)CCCO | 2.02 ± 0.02 | 0.60 ± 0.02
NC(=O)CCCO -> N.O=C1CCCO1 | 2.12 ± 0.02 | 0.33 ± 0.02
NC(=O)CCCO -> C=CCC(N)=O.O | 3.03 ± 0.02 | 0.62 ± 0.02
NC(=O)CCCO -> N/C(O)=C\CCO | 3.04 ± 0.02 | 1.13 ± 0.02
NC(=O)CCCO -> N/C(O)=C/CCO | 3.05 ± 0.02 | 1.12 ± 0.02
NC(=O)CCCO -> N.O=C=CCCO | 3.43 ± 0.02 | 1.72 ± 0.02
NC(=O)CCCO -> CCCO.N=C=O | 3.78 ± 0.02 | 0.80 ± 0.02
NC(=O)CCCO -> NC(=O)CCC=O.[H][H] | 4.07 ± 0.02 | 1.07 ± 0.02
NC(=O)CCCO -> C=O.CCC(N)=O | 4.11 ± 0.02 | 0.90 ± 0.02
NC(=O)COC(F)(F)F -> N=C(O)COC(F)(F)F | 2.07 ± 0.03 | 0.53 ± 0.03
NC(=O)COC(F)(F)F -> N=C1CO1.OC(F)(F)F | 2.67 ± 0.03 | 2.34 ± 0.03
NC(=O)COC(F)(F)F -> N/C(O)=C\OC(F)(F)F | 2.91 ± 0.03 | 1.07 ± 0.03
NC(=O)COC(F)(F)F -> N.O=C=COC(F)(F)F | 3.41 ± 0.03 | 2.29 ± 0.03
NC(=O)COC(F)(F)F -> NCC(=O)OC(F)(F)F | 3.70 ± 0.03 | 0.28 ± 0.03
Cc1ccc(CC(N)=O)cc1 -> Cc1ccc(CC(=N)O)cc1 | 1.98 ± 0.03 | 0.47 ± 0.03
Cc1ccc(CC(N)=O)cc1 -> Cc1ccc(C)cc1.N=C=O | 3.74 ± 0.03 | 0.71 ± 0.03
Cc1ccc(CC(N)=O)cc1 -> CC1=C[C@H]2NC(=O)C[C@@H]2C=C1 | 3.94 ± 0.03 | 1.18 ± 0.03
NC(=O)CCC(=O)O -> NC1(O)CCC(=O)O1 | 1.77 ± 0.02 | 0.52 ± 0.02
NC(=O)CCC(=O)O -> N=C(O)CCC(=O)O | 2.02 ± 0.02 | 0.55 ± 0.02
NC(=O)CCC(=O)O -> NC1(O)CC=C(O)O1 | 2.09 ± 0.02 | 1.59 ± 0.02
NC(=O)CCC(=O)O -> O=C1CCC(O)(O)N1 | 2.41 ± 0.02 | 0.43 ± 0.02
NC(=O)CCC(=O)O -> NC1=CCC(O)(O)O1 | 2.48 ± 0.02 | 1.44 ± 0.02
NC(=O)CCC(=O)O -> N=C1CCC(O)(O)O1 | 2.52 ± 0.02 | 0.97 ± 0.02
NC(=O)CCC(=O)O -> O.O=C1CCC(=O)N1 | 2.56 ± 0.02 | 0.29 ± 0.02
NC(=O)CCC(=O)O -> N/C(O)=C\CC(=O)O | 2.76 ± 0.02 | 0.97 ± 0.02
NC(=O)CCC(=O)O -> N/C(O)=C/CC(=O)O | 3.16 ± 0.02 | 1.09 ± 0.02
NC(=O)CCC(=O)O -> NC(=O)CC=C(O)O | 3.28 ± 0.02 | 1.15 ± 0.02
NC(=O)CCC(=O)O -> N.O=C=CCC(=O)O | 3.35 ± 0.02 | 1.75 ± 0.02
NC(=O)CCC(=O)O -> CCC(N)=O.O=C=O | 3.36 ± 0.02 | -0.14 ± 0.02
NC(=O)CCC(=O)O -> CCC(=O)O.N=C=O | 3.76 ± 0.02 | 0.73 ± 0.02
NC(=O)Cc1ccc(N)cc1 -> N/C(O)=C\c1ccc(N)cc1 | 2.80 ± 0.03 | 0.92 ± 0.03
NC(=O)Cc1ccc(N)cc1 -> C=C1C=CC(N)=CC1.N=C=O | 3.25 ± 0.04 | 2.10 ± 0.03
NC(=O)Cc1ccc(N)cc1 -> N=C1C=CC(CC(N)=O)=CC1 | 3.52 ± 0.03 | 1.19 ± 0.03
NC(=O)Cc1ccc(N)cc1 -> NC1=CC2NC(=O)CC2=CC1 | 3.54 ± 0.03 | 1.00 ± 0.03
NC(=O)Cc1ccc(N)cc1 -> Cc1ccc(N)cc1.N=C=O | 3.75 ± 0.03 | 0.74 ± 0.03
CC(=O)NCC(N)=O -> C/C(O)=N\CC(N)=O | 2.05 ± 0.02 | 0.57 ± 0.02
CC(=O)NCC(N)=O -> CC(=O)NCC(=N)O | 2.11 ± 0.02 | 0.50 ± 0.02
CC(=O)NCC(N)=O -> CC1(O)NCC(=N)O1 | 2.27 ± 0.02 | 1.13 ± 0.02
CC(=O)NCC(N)=O -> CC1(O)NCC(=O)N1 | 2.29 ± 0.02 | 0.52 ± 0.02
CC(=O)NCC(N)=O -> C=C1NCC(N)(O)O1 | 2.65 ± 0.02 | 1.59 ± 0.02
CC(=O)NCC(N)=O -> CC(=O)N/C=C(\N)O | 2.69 ± 0.02 | 1.03 ± 0.02
CC(=O)NCC(N)=O -> C=C(O)NCC(N)=O | 2.94 ± 0.02 | 1.20 ± 0.02
CC(=O)NCC(N)=O -> C.NC(=O)CN=C=O | 3.85 ± 0.02 | 0.80 ± 0.02
CC(=O)NCC(N)=O -> CNC(C)=O.N=C=O | 3.87 ± 0.02 | 0.83 ± 0.02
NC(=O)CCCl -> N=C(O)CCCl | 2.01 ± 0.02 | 0.51 ± 0.02
NC(=O)CCCl -> C=CC(N)=O.Cl | 2.63 ± 0.02 | 0.81 ± 0.02
NC(=O)CCCl -> N/C(O)=C\CCl | 2.66 ± 0.02 | 0.91 ± 0.02
NC(=O)CCCl -> N/C(O)=C/CCl | 3.07 ± 0.02 | 0.91 ± 0.02
NC(=O)CCCl -> CC(Cl)C(N)=O | 3.13 ± 0.02 | -0.05 ± 0.02
NC(=O)CCCl -> C=C.NC(=O)Cl | 3.14 ± 0.02 | 1.05 ± 0.02
NC(=O)CCCl -> N.O=C=CCCl | 3.24 ± 0.02 | 1.69 ± 0.02
NC(=O)CCCl -> N[C@]1(O)C[C@@H]1Cl | 3.31 ± 0.02 | 1.62 ± 0.02
NC(=O)CCCl -> NC1(Cl)CCO1 | 3.43 ± 0.02 | 1.42 ± 0.02
NC(=O)CCCl -> CCCl.N=C=O | 3.74 ± 0.02 | 0.66 ± 0.02
NC(=O)CB(O)O -> C=C(N)OB(O)O | 1.38 ± 0.02 | 0.23 ± 0.02
NC(=O)CB(O)O -> C=C=O.NB(O)O | 1.88 ± 0.02 | 1.04 ± 0.02
NC(=O)CB(O)O -> NC1(O)CB(O)O1 | 2.22 ± 0.02 | 1.55 ± 0.02
NC(=O)CB(O)O -> N=C(O)CB(O)O | 2.24 ± 0.02 | 0.62 ± 0.02
NC(=O)CB(O)O -> N/C(O)=C/B(O)O | 2.69 ± 0.02 | 0.70 ± 0.02
NC(=O)CF -> N=C(O)CF | 2.07 ± 0.02 | 0.53 ± 0.02
NC(=O)CF -> F.N=C1CO1 | 2.73 ± 0.02 | 2.26 ± 0.02
NC(=O)CF -> N/C(O)=C\F | 3.02 ± 0.02 | 1.19 ± 0.02
NC(=O)CF -> N.O=C=CF | 3.77 ± 0.02 | 2.33 ± 0.02
CC(C)CC(N)=O -> CC(C)CC(=N)O | 1.96 ± 0.02 | 0.48 ± 0.02
CC(C)CC(N)=O -> CC(C)/C=C(\N)O | 2.95 ± 0.02 | 1.06 ± 0.02
CC(C)CC(N)=O -> C=C(N)O.C=CC | 2.98 ± 0.02 | 2.10 ± 0.02
CC(C)CC(N)=O -> CC(C)C=C=O.N | 3.31 ± 0.02 | 1.66 ± 0.02
CC(C)CC(N)=O -> CC1(C)CC1(N)O | 3.71 ± 0.02 | 1.51 ± 0.02
CC(C)CC(N)=O -> CC(C)C.N=C=O | 3.72 ± 0.02 | 0.69 ± 0.02
CC(C)CC(N)=O -> C[C@@H]1C[C@@](N)(O)C1 | 3.77 ± 0.02 | 1.28 ± 0.02
CC(C)CC(N)=O -> C[C@@H]1C[C@](N)(O)C1 | 3.80 ± 0.02 | 1.25 ± 0.02